Lowest calculated barriers found (gas phase, electronic energies; relative to separate molecules; products apart, ions in contact; closed-shell steps only)

reaction, barrier, reaction energy (eV)
COC(C)C(=S)OCCl>>C/C=C(/S)OCCl.C=O,2.43 ± 0.03,1.12 ± 0.03
COC(C)C(=S)OCCl>>CO/C(C)=C(/S)OCCl,2.73 ± 0.03,0.53 ± 0.03
COC(C)C(=S)OCCl>>COC(C)C=S.O=CCl,3.11 ± 0.03,0.63 ± 0.03
COC(C)C(=S)OCCl>>C=CC(=S)OCCl.CO,3.12 ± 0.03,0.73 ± 0.03
COC(C)C(=S)OCCl>>C.CC(=O)C(=S)OCCl,3.97 ± 0.09,0.08 ± 0.03
C/C=C(\CCOO)C(C)=O>>C=C(C(C)=O)C(C)O.C=O,1.84 ± 0.09,-1.63 ± 0.02
C/C=C(\CCOO)C(C)=O>>CC(=O)[C@]1(CCO)O[C@H]1C,2.07 ± 0.09,-1.99 ± 0.02
S=C(Cl)C1=CC2CN12>>S=C(Cl)C1=NCC=C1,1.04 ± 0.09,-2.21 ± 0.02
S=C(Cl)C1=CC2CN12>>S=C(Cl)C1=N[C@H]2C[C@@H]12,1.25 ± 0.02,-0.24 ± 0.02
S=C(Cl)C1=CC2CN12>>S=C(Cl)C12C=CN1C2,1.38 ± 0.02,0.14 ± 0.02
S=C(Cl)C1=CC2CN12>>S=C(Cl)C1=NC=CC1,3.03 ± 0.03,-2.20 ± 0.02
C[C@H]1C[C@H]2O[C@]1(Cl)O[C@H]2O>>C[C@H]1C[C@H](C=O)O[C@@]1(O)Cl,1.99 ± 0.03,-0.07 ± 0.03
C[C@H]1C[C@H]2O[C@]1(Cl)O[C@H]2O>>CC1=C(Cl)OC(C(O)O)C1,2.44 ± 0.03,0.28 ± 0.03
C[C@H]1C[C@H]2O[C@]1(Cl)O[C@H]2O>>CC(CCC(=O)O)C(=O)Cl,3.24 ± 0.03,-1.29 ± 0.03
C[C@H]1C[C@H]2O[C@]1(Cl)O[C@H]2O>>C[C@H]1CCO[C@]1(Cl)OC=O,3.90 ± 0.03,-0.22 ± 0.03
CC[C@]1(OC)N[Si@@H]1C>>C/C=C(/OC)[SiH](C)N,1.78 ± 0.02,-1.18 ± 0.02
CC[C@]1(OC)N[Si@@H]1C>>CCC1=N[SiH]1C.CO,2.44 ± 0.02,0.62 ± 0.03
CC[C@]1(OC)N[Si@@H]1C>>CCC1=[Si](C)N1.CO,2.55 ± 0.03,1.40 ± 0.02
CC[C@]1(OC)N[Si@@H]1C>>CCC(=O)[SiH](C)NC,3.10 ± 0.03,-1.47 ± 0.03
C=NCSCF.COCOCCl>>C=NC[S+](CF)COCOC.[Cl-],1.94 ± 0.04,0.90 ± 0.04
C[SiH2]OC(CO)CF>>C=C(CO)O[SiH2]C.F,2.94 ± 0.03,0.51 ± 0.02
C[SiH2]OC(CO)CF>>C[SiH2]OCC(F)CO,3.08 ± 0.02,0.06 ± 0.02
C[SiH2]OC(CO)CF>>C[SiH2]O.O/C=C\CF,3.19 ± 0.02,0.50 ± 0.02
C[SiH2]OC(CO)CF>>C[C@H](CO)O[Si@H](C)F,3.23 ± 0.02,-2.61 ± 0.02
C[SiH2]OC(CO)CF>>C=C(CF)O[SiH2]C.O,3.23 ± 0.02,0.50 ± 0.02
C[SiH2]OC(CO)CF>>C[SiH2]O.OC/C=C\F,3.33 ± 0.02,0.72 ± 0.02
C[SiH2]OC(CO)CF>>C[C@H](CF)O[Si@H](C)O,3.42 ± 0.03,-2.08 ± 0.02
C[SiH2]OC(CO)CF>>C=O.C[SiH2]OCCF,4.26 ± 0.02,1.01 ± 0.02
NCC1=CB1.O=C=NN=S>>NCC12BC1[S+]2[N-]N=C=O,0.39 ± 0.03,0.04 ± 0.03
NCC1=CB1.O=C=NN=S>>NCC1=C(C(=O)/N=N\S)B1,1.43 ± 0.03,-1.07 ± 0.03